Calculated reaction energies (electronic energies, gas phase; products apart; closed-shell steps only; machine-learned potential, ±0.8 kcal/mol)

{
 "reactant": "NC(CCO)C(=O)NCB(O)O",
 "reactions_kcal_mol": [
  {
   "product": "C=O.CC(N)C(=O)NCB(O)O",
   "reaction_energy": 16.9,
   "type": "loss of formaldehyde"
  }
 ]
}